Calculated reaction energies (gas phase, no zero-point energy; products apart; closed-shell steps only; ±3 kJ/mol)

Reactions of C=C(CF)CCSN

| product | reaction energy (kJ/mol) |
|---|---|
| CC1(CF)CCSN1 | -65 |
| FCC1CCSNC1 | -62 |
| C=C(F)CCCSN | -18 |

Reactions of C/C=C(/C)CC(C)N=O

| product | reaction energy (kJ/mol) |
|---|---|
| C=C1C[C@H](C)NO[C@H]1C | -60 |
| C=C(C)CC.C=CN=O | +106 |

Reactions of CC(C)(F)c1csoc1=N

| product | reaction energy (kJ/mol) |
|---|---|
| CC(C)(F)C1(C=S)NC1=O | +96 |
| CC(C)(F)C1[C]SOC1=N | +165 |
| C[C@]1(F)C[C@@]12CSOC2=N | +79 |

Reactions of CC1=CCC1OOOO

| product | reaction energy (kJ/mol) |
|---|---|
| C=C/C(C)=C/OOOO | -33 |

Reactions of CN=C=C(C)C(C)C

| product | reaction energy (kJ/mol) |
|---|---|
| C=CC.CC#CNC | +161 |
| CNC1=C(C(C)C)C1 | +108 |

Reactions of C=C=C(C)C(O[SiH3])SN

| product | reaction energy (kJ/mol) |
|---|---|
| CC1=C(C)C(SN)O[SiH2]1 | -172 |
| C=C=C(C)C(=O)SN.[SiH4] | +116 |